Calculated reactions, lowest barriers found (gas phase, no zero-point energy; reactants and products apart; closed-shell steps only)

reactant: ClC1OS1.NSC1=CP1Cl
product: NSC1=CSC(Cl)OP1Cl
barrier: 128 ± 9 kJ/mol
reaction energy: -334 ± 3 kJ/mol

reactant: C/C=C(\ON)[C@H](S)[C@@H](C)Cl
product: CC[C@]1(ON)S[C@@H]1[C@@H](C)Cl
barrier: 148 ± 3 kJ/mol
reaction energy: -33 ± 3 kJ/mol

reactant: C/C=C(\ON)[C@H](S)[C@@H](C)Cl
product: C/C=C(\ON)[C@@H](Cl)[C@H](C)S
barrier: 188 ± 3 kJ/mol
reaction energy: 0 ± 3 kJ/mol

reactant: C/C=C(\ON)[C@H](S)[C@@H](C)Cl
product: C=CCl.CC/C(=C\S)ON
barrier: 267 ± 3 kJ/mol
reaction energy: 103 ± 3 kJ/mol

reactant: C/C=C/C(C)(O)NO
product: C/C=C/C(C)=N\O.O
barrier: 219 ± 2 kJ/mol
reaction energy: -4 ± 2 kJ/mol